Computed activation energies (electronic energies, gas phase; relative to separate molecules; closed-shell steps only)

# CB(O)P.CN/C=C/N=O
1. CNC(/C=N\O)CB(O)P; activation energy 30.4 ± 0.7 kcal/mol  (addition)
2. CNC(CN=O)PB(C)O; activation energy 45.8 ± 0.7 kcal/mol  (addition)

# CC1=CC(=N)O1
1. CC(=O)C=C=N; activation energy 11.0 ± 0.4 kcal/mol  (ring opening)
2. C#CC.N=C=O; activation energy 54.6 ± 0.4 kcal/mol  (retro-[2+2] cycloaddition)

# CC1NCC(O)=[O+][SiH-]1
1. C[C@@H]1NC[C@@H](O)[O+]=[Si-]1; activation energy 5.0 ± 0.6 kcal/mol  ([1,3] hydrogen shift)
2. O=C(O)CNC1C[SiH2]1; activation energy 28.7 ± 0.6 kcal/mol

# CC(C)OCC(O)[SiH3]
1. CC(C)OCC[SiH2]O; activation energy 61.6 ± 0.6 kcal/mol
2. CC(C)OCC([OH2+])[SiH2-]; activation energy 62.3 ± 0.6 kcal/mol  ([1,3] hydrogen shift)
3. CC(C)OCC1O[SiH2]1.[H][H]; activation energy 67.4 ± 0.6 kcal/mol  (loss of hydrogen)
4. C=C(O)[SiH3].CC(C)O; activation energy 68.2 ± 0.6 kcal/mol
5. CC(C)O/C=C/[SiH3].O; activation energy 70.7 ± 0.6 kcal/mol  (loss of water)
6. COC(C)C.O=C[SiH3]; activation energy 102.6 ± 0.6 kcal/mol

# C=C=C[C@@H](Cl)[C@@H](OC)ONC
1. C=C=C[C@@H](Cl)[C@H](O)OC.C=N; activation energy 59.6 ± 0.8 kcal/mol

# COO/C(C)=C1/CCC2=C1C2
1. COC1(C(C)=O)CCC2=C1C2; activation energy 9.6 ± 2.1 kcal/mol  ([1,3] shift of a group)

# C/N=C(/N)Cl.CC(S)C(N)N
1. CN[C@@](N)(Cl)N[C@@H](N)[C@H](C)S; activation energy 55.7 ± 0.8 kcal/mol  (addition)

# CO/C=C/[N+](=O)[O-].[CH2-][S+](C)C
1. C=O.CO/C=C/N=O.CSC; activation energy 32.2 ± 0.8 kcal/mol  (loss of formaldehyde)
2. C=S(C)(C)=O.CO/C=C/N=O; activation energy 64.2 ± 0.8 kcal/mol  (substitution at oxygen)